Computed barriers for different R in [R]C(=O)CC(=O)O (loss of carbon dioxide) (gas phase, electronic energies; products apart; closed-shell steps only; lowest routes found)

R = fluoro: O=C(O)CC(=O)F → CC(=O)F.O=C=O

R,barrier / kJ/mol,reaction energy / kJ/mol
bromo,303 ± 2,-43 ± 2
trifluoromethoxy,306 ± 3,-42 ± 3
methoxy,312 ± 1,-33 ± 1
allyl,315 ± 2,-31 ± 2
isopropenyl,317 ± 2,-31 ± 2
phenoxy,310 ± 2,-35 ± 2
hydroxy,310 ± 1,-37 ± 1
dimethylphosphino,310 ± 3,-30 ± 3
fluoro,305 ± 2,-44 ± 2
2-hydroxyethyl,320 ± 2,-35 ± 2
chloro,301 ± 2,-42 ± 2
carbamoyl,314 ± 3,-33 ± 3